Calculated reaction energies (electronic energies, gas phase; reactants and products apart; closed-shell steps only; from a machine-learned potential)

reactant: CNC#CSCCO
product: C=CO.CNC=C=S
reaction energy: 0.54 ± 0.02 eV

reactant: CNC#CSCCO
product: CNC1[C]SCCO1
reaction energy: 0.75 ± 0.02 eV

reactant: CNC#CSCCO
product: CN/C=C1/OCCS1
reaction energy: -1.08 ± 0.02 eV

reactant: CNC#CSCCO
product: C=CSC#CNC.O
reaction energy: 0.63 ± 0.02 eV

reactant: CNC#CSCCO
product: C/N=C\[C]SCCO
reaction energy: 1.07 ± 0.02 eV

* * *

reactant: C=C(SSCC)/C(N=O)=N/C
product: C=N/C(=N\O)C(=C)SSCC
reaction energy: -0.78 ± 0.09 eV

reactant: C=C(SSCC)/C(N=O)=N/C
product: C=C1SSC(C)[NH+](C)/C1=N/[O-]
reaction energy: 0.26 ± 0.09 eV

reactant: C=C(SSCC)/C(N=O)=N/C
product: C=C(SSCC)C1=NOCN1
reaction energy: -1.34 ± 0.09 eV

reactant: C=C(SSCC)/C(N=O)=N/C
product: C=N/C(N=O)=C(/C)SSCC
reaction energy: -0.15 ± 0.09 eV

* * *

reactant: CC1CON=C1Cl
product: CC(C)=C(Cl)N=O
reaction energy: 0.77 ± 0.02 eV

reactant: CC1CON=C1Cl
product: CC1(Cl)C=NOC1
reaction energy: -0.08 ± 0.02 eV

reactant: CC1CON=C1Cl
product: C=C(C)C(Cl)N=O
reaction energy: 1.09 ± 0.02 eV

reactant: CC1CON=C1Cl
product: CC/C=C(/Cl)N=O
reaction energy: 0.98 ± 0.02 eV

* * *

reactant: CC1OC(S)=CP1O
product: C/C=P(/O)=C\C(=O)S
reaction energy: 1.10 ± 0.02 eV

reactant: CC1OC(S)=CP1O
product: CC(O)P(O)C=C=S
reaction energy: 0.60 ± 0.02 eV

reactant: CC1OC(S)=CP1O
product: C=C(S)OC(C)P=O
reaction energy: 1.04 ± 0.02 eV

reactant: CC1OC(S)=CP1O
product: CC1OC(=S)CP1O
reaction energy: -0.33 ± 0.02 eV

reactant: CC1OC(S)=CP1O
product: C=CO/C(S)=C\PO
reaction energy: 1.42 ± 0.02 eV

reactant: CC1OC(S)=CP1O
product: C=CP(O)CC(=O)S
reaction energy: 0.01 ± 0.02 eV

* * *

reactant: C/N=C(/[C@@H](C)S)[C@](F)(Cl)OC
product: C=N/C(=C(/F)OC)C(C)S.Cl
reaction energy: 0.91 ± 0.03 eV

reactant: C/N=C(/[C@@H](C)S)[C@](F)(Cl)OC
product: C/N=C1\SC1C.COC(F)Cl
reaction energy: 0.89 ± 0.03 eV

reactant: C/N=C(/[C@@H](C)S)[C@](F)(Cl)OC
product: CN[C@]1([C@](F)(Cl)OC)S[C@@H]1C
reaction energy: -0.10 ± 0.03 eV

reactant: C/N=C(/[C@@H](C)S)[C@](F)(Cl)OC
product: C=N/C(=C(/F)Cl)C(C)S.CO
reaction energy: 1.18 ± 0.04 eV

* * *

reactant: C=C[C@@H]1N=CC[C@@H]1C
product: C[C@H]1C=CN2[C@H]1[C@@H]2C
reaction energy: 0.74 ± 0.02 eV

reactant: C=C[C@@H]1N=CC[C@@H]1C
product: C=CC/C=N\C=C\C
reaction energy: 0.78 ± 0.02 eV

reactant: C=C[C@@H]1N=CC[C@@H]1C
product: C#C.CC1C=NCC1
reaction energy: 1.69 ± 0.02 eV

reactant: C=C[C@@H]1N=CC[C@@H]1C
product: C=C/C=N/CCC=C
reaction energy: 0.74 ± 0.02 eV

* * *

reactant: C=C1COOC1.N#CN1CCS1
product: C1=NCCSC2(CN=1)COOC2
reaction energy: -1.77 ± 0.04 eV

* * *

reactant: CC1(C#N)CCON1
product: C=C(C#N)CCON
reaction energy: 0.55 ± 0.02 eV

reactant: CC1(C#N)CCON1
product: C=CC(C)(C#N)NO
reaction energy: 0.44 ± 0.02 eV

reactant: CC1(C#N)CCON1
product: C=CONC(C)=C=N
reaction energy: 1.86 ± 0.02 eV

* * *

reactant: CCC#CC(=O)CCCC
product: CC=C=C=C(O)CCCC
reaction energy: 0.71 ± 0.02 eV

reactant: CCC#CC(=O)CCCC
product: C=C(O)C#CCC.C=CC
reaction energy: 1.45 ± 0.02 eV

reactant: CCC#CC(=O)CCCC
product: CCC#C/C(O)=C/CCC
reaction energy: 0.36 ± 0.02 eV

reactant: CCC#CC(=O)CCCC
product: CCC1CCCCC1=C=O
reaction energy: -1.13 ± 0.02 eV

* * *

reactant: C=C1C(O)CC1(N)N
product: C=C(N)N.C=C=CO
reaction energy: 1.21 ± 0.02 eV

reactant: C=C1C(O)CC1(N)N
product: C=C1C=CC1(N)N.O
reaction energy: 0.67 ± 0.02 eV

reactant: C=C1C(O)CC1(N)N
product: C=C(C=O)C(C)(N)N
reaction energy: -0.74 ± 0.02 eV

reactant: C=C1C(O)CC1(N)N
product: C=CC(N)(N)CC=O
reaction energy: -0.46 ± 0.02 eV

* * *

reactant: C#CN1CC(C)=C1C
product: C#C/N=C(\C)C(=C)C
reaction energy: -0.89 ± 0.02 eV

reactant: C#CN1CC(C)=C1C
product: C#C/N=C(/C)C(=C)C
reaction energy: -0.68 ± 0.02 eV

reactant: C#CN1CC(C)=C1C
product: C=C=NCC(C)=C=C
reaction energy: -0.38 ± 0.03 eV

reactant: C#CN1CC(C)=C1C
product: C=C1CN2C(=C)C12C
reaction energy: -0.03 ± 0.02 eV

* * *

reactant: NO[C@@H]1CCCS[C@@H]1O
product: NOC(C=O)CCCS
reaction energy: 0.59 ± 0.03 eV

reactant: NO[C@@H]1CCCS[C@@H]1O
product: N.O=C1CCCSC1O
reaction energy: -1.50 ± 0.03 eV